Computed reactions, easiest found (gas phase, no zero-point energy; relative to separate molecules; products apart, ions in contact)

Start: COC[N+]#C/C=C/CCl

| product | barrier (kcal/mol) | reaction energy (kcal/mol) | kind |
|---|---|---|---|
| C=O.C=[N+]=C/C=C/CCl | 29.8 ± 0.6 | 9.3 ± 0.6 | loss of formaldehyde |
| C=O.C[N+]#C/C=C/CCl | 61.6 ± 0.7 | 0.4 ± 0.6 | loss of formaldehyde |
| C=C=CC#[N+]COC.Cl | 81.0 ± 0.6 | 24.3 ± 0.6 | loss of hydrogen chloride |
| C=[O+]CC(CCl)CC#N | 93.6 ± 0.6 | 0.8 ± 0.6 |  |

Start: CN(C)/C(=C/O)C(Cl)=C=O

| product | barrier (kcal/mol) | reaction energy (kcal/mol) | kind |
|---|---|---|---|
| CN(C)C(=C=C=O)C=O.Cl | 29.1 ± 2.1 | 1.2 ± 0.7 | loss of hydrogen chloride |
| CN(C)/C(C=O)=C(\Cl)C=O | 31.1 ± 0.7 | -14.6 ± 0.7 | [1,5] hydrogen shift |
| CN(C)/C(C=O)=C\C(=O)Cl | 33.4 ± 0.7 | -27.1 ± 0.7 |  |

Start: C=C(C)/C(C)=C1\CCC1=C

| product | barrier (kcal/mol) | reaction energy (kcal/mol) | kind |
|---|---|---|---|
| C=C(C)C(=C)C1=C(C)CC1 | 37.6 ± 0.4 | -1.8 ± 0.4 | [1,5] hydrogen shift |

Start: O=C1OSS1.S=C=NC1=CC1

| product | barrier (kcal/mol) | reaction energy (kcal/mol) | kind |
|---|---|---|---|
| O=C1OS(=S)C2(N=C=S)CC12 | 19.6 ± 0.8 | -57.0 ± 0.8 |  |
| O=C1OSS[C@]2(N=C=S)C[C@H]12 | 31.2 ± 2.1 | -61.2 ± 0.8 |  |
| S=C=NC1=C[C@H]1O[C@H]1OSS1 | 48.3 ± 0.8 | 14.1 ± 0.8 | addition |
| S=C=NC1(OC2OSS2)C=C1 | 48.9 ± 0.8 | 12.7 ± 0.8 | addition |

Start: CC(=S)[C@](Cl)(NO)[C@@]1(Cl)NO1

| product | barrier (kcal/mol) | reaction energy (kcal/mol) | kind |
|---|---|---|---|
| CC(=S=O)C(Cl)(NO)C(=N)Cl | 21.2 ± 0.8 | -39.8 ± 0.8 |  |
| CC(S)(NC(=O)Cl)/C(Cl)=[NH+]\[O-] | 31.5 ± 2.2 | -68.7 ± 0.8 |  |
| CC(=S)/C(=N/O)C1(Cl)NO1.Cl | 35.9 ± 0.8 | 0.2 ± 0.8 | loss of hydrogen chloride |
| C/C(S)=C(\Cl)C1(Cl)NO1.N=O | 48.9 ± 0.8 | 28.9 ± 0.8 |  |

Start: C=C(OC)C(=N)C(=O)OC

| product | barrier (kcal/mol) | reaction energy (kcal/mol) | kind |
|---|---|---|---|
| COC(=O)C1=C(OC)CN1 | 50.4 ± 0.7 | 16.4 ± 0.7 | ring closure (ring of 4) |
| C=C(OC)C1=NC1(O)OC | 60.3 ± 0.7 | 42.2 ± 0.7 |  |
| C#CC(=N)C(=O)OC.CO | 77.5 ± 0.7 | 36.9 ± 0.7 | loss of methanol |
| CCC(=O)C(=N)C(=O)OC | 78.3 ± 0.7 | -19.5 ± 0.7 | [1,3] shift of a group |
| C=C(OC)C(=N)OC.[C-]#[O+] | 81.0 ± 0.7 | 13.0 ± 0.7 | loss of carbon monoxide |
| C=COC.COC(=O)C#N | 107.0 ± 0.7 | 16.4 ± 0.7 |  |

Start: C[C@]1(O)C[C@@H](Cl)CN1

| product | barrier (kcal/mol) | reaction energy (kcal/mol) | kind |
|---|---|---|---|
| CC(=O)CC(Cl)CN | 39.6 ± 0.6 | 1.6 ± 0.6 |  |
| CC1=NCC(Cl)C1.O | 49.8 ± 0.6 | 6.7 ± 0.6 | loss of water |
| CC1=CC(Cl)CN1.O | 53.4 ± 0.6 | 12.2 ± 0.6 | loss of water |
| CC(=O)NCC(C)Cl | 67.9 ± 0.6 | -13.8 ± 0.6 |  |
| C[C@@]1(O)NCC[C@@H]1Cl | 76.9 ± 0.6 | -1.2 ± 0.6 |  |

Start: C/N=C(CCl)\N=C\CO

| product | barrier (kcal/mol) | reaction energy (kcal/mol) | kind |
|---|---|---|---|
| C=N/C(CCl)=N\CCO | 36.3 ± 0.6 | 3.2 ± 0.6 | [1,5] hydrogen shift |